[4+2] cycloaddition, calculated (gas phase, no zero-point energy; relative to separate molecules; closed-shell steps only; machine-learned potential)

barrier in kcal/mol
C#C/C=C(\C)O.OC#COC=S | CC1(O)C=C=CC(OC=S)=C1O | 28.4 ± 0.8
C#CCC(=O)F.c1ccncc1 | O=C(F)CC1=CC2C=CN1C=C2 | 45.0 ± 0.9
C=C=C=C(C)S.CC1OC(=O)S1 | C[C@H]1O[C@@]2(OCC#C[C@]2(C)S)S1 | 52.7 ± 0.8
C1=CCC=C1.O=C(F)Cc1cccs1 | O=C(F)CC1=C[C@H]2[C@@H](S1)[C@@H]1C=C[C@H]2C1 | 25.5 ± 1.0
C#[N+][O-].Cc1ccc(CC(=O)F)cc1 | CC1=C[C@H]2C=[N+]([O-])[C@@H]1C=C2CC(=O)F | 38.8 ± 2.2
C1=CCC=C1.O=C(F)CCCO | OCCC[C@]1(F)O[C@H]2C=C[C@@H]1C2 | 29.2 ± 0.8
NCC(=O)F.c1ccoc1 | NC[C@]1(F)O[C@@H]2C=C[C@H]1O2 | 32.9 ± 0.7
C#N.O=C(F)Cc1ccc(C(F)(F)F)cc1 | O=C(F)CC1=C[C@H]2N=C[C@@H]1C=C2C(F)(F)F | 44.3 ± 1.1
C1=CCC=C1.O=C(F)Cc1ccco1 | O=C(F)CC1=C[C@H]2[C@@H](O1)[C@H]1C=C[C@@H]2C1 | 21.2 ± 1.1
CC(=O)/N=C\S.CN=C=C1CC1 | C/N=C1\OC(C)=NC(S)C12CC2 | 8.5 ± 0.8
C#N.N#Cc1ccc(CC(=O)F)cc1 | N#CC1=C[C@H]2N=C[C@@H]1C=C2CC(=O)F | 44.6 ± 1.0
C=CC1=CNC1.O=C/C=C1\CN1 | C1=C2CN[C@H]2O[C@H](/C=C2\CN2)C1 | 23.8 ± 0.8
C=CC=C.O=C(F)CC(F)(F)F | FC(F)(F)CC1(F)CC=CCO1 | 32.1 ± 0.8
C=CC=C.O=C(F)COC(F)(F)F | FC(F)(F)OCC1(F)CC=CCO1 | 28.3 ± 0.9
CCC(=O)F.Nc1ccccc1 | CC[C@]1(F)O[C@@H]2C=C[C@@]1(N)C=C2 | 55.2 ± 0.9